Computed barriers and reaction energies (gas phase, no zero-point energy; products apart; closed-shell steps only)

C=C[C:1](CC1CC1)([NH2:2])[Cl:3] → C=C[C:1](CC1CC1)=[NH:2].[ClH:3] (loss of hydrogen chloride): broken C1–Cl3, N2–H4; formed Cl3–H4; Ea = 23.1 ± 0.7 kcal/mol, ΔE 15.1 ± 0.6 kcal/mol

ClC(CC1CC1)([CH:2]=[CH2:1])[NH2:3] → Cl[C@]1(CC2CC2)[C@H:2]([CH3:1])[NH:3]1 (rearrangement): broken N3–H4; formed C1–H4, C2–N3; Ea = 77.3 ± 0.6 kcal/mol, ΔE 12.7 ± 0.6 kcal/mol

C=C[C:1](Cl)([NH2:2])[CH2:3]C1CC1 → C=C/[C:1](Cl)=[CH:3]\C1CC1.[NH3:2] (loss of ammonia): broken C1–N2, C3–H4; formed N2–H4; Ea = 83.6 ± 0.6 kcal/mol, ΔE 18.4 ± 0.6 kcal/mol

NC(Cl)(C[CH:3]1CC1)[CH:2]=[CH2:1] → N[C@@]1(Cl)C[C:3]2(CC2)[C@H:2]1[CH3:1] (rearrangement): broken C3–H4; formed C1–H4, C2–C3; Ea = 99.2 ± 0.7 kcal/mol, ΔE 0.6 ± 0.6 kcal/mol

* * *

COC1(C)CC(C)(C)[O:1][N:2]1[CH3:3] → COC(C)(CC(C)(C)[OH:1])[N:2]=[CH2:3] (rearrangement): broken O1–N2, C3–H4; formed O1–H4; Ea = 60.1 ± 0.8 kcal/mol, ΔE -21.8 ± 0.8 kcal/mol

COC1(C)C[C:1](C)([CH3:2])[O:3]N1C → COC(C)(C[C:1](C)=[CH2:2])N(C)[OH:3] (rearrangement): broken C1–O3, C2–H4; formed O3–H4; Ea = 67.7 ± 0.8 kcal/mol, ΔE 16.2 ± 0.8 kcal/mol

COC1(C)N(C)O[C:2](C)([CH3:3])[CH2:1]1 → CO[C@]1(C)N(C)O[C@H:2](C)[CH2:3][CH2:1]1 (rearrangement): broken C1–C2, C3–H4; formed C1–C3, C2–H4; Ea = 139.4 ± 0.9 kcal/mol, ΔE 2.7 ± 0.8 kcal/mol

* * *

C=C(C)CC(=[O:1])[O:2]/[N:3]=[CH:4]\COC → C=C(C)CC([OH:1])=[O:2].COC[C:4]#[N:3] (fragmentation): broken O2–N3, C4–H5; formed O1–H5; Ea = 71.3 ± 0.8 kcal/mol, ΔE -33.1 ± 0.8 kcal/mol

COC/C=N\O[C:1](CC([CH3:3])=[CH2:4])=[O:2] → COC/C=N\O[C:1]1([OH:2])CC(=[CH2:3])[CH2:4]1 (rearrangement): broken C3–H5; formed C1–C4, O2–H5; Ea = 74.5 ± 0.8 kcal/mol, ΔE 22.9 ± 0.8 kcal/mol

C=C(C)[CH2:1][C:2](=O)[O:3]/N=[CH:4]\COC → C=C(C)[CH:1]=[C:2]=O.COC[CH2:4]N=[O:3] (fragmentation): broken C1–H5, C2–O3; formed C4–H5; Ea = 80.5 ± 0.9 kcal/mol, ΔE 44.7 ± 0.8 kcal/mol

COC/C=N\O[C:1](CC([CH3:3])=[CH2:4])=[O:2] → COC/C=N\O[CH:1]1CC(=[CH2:3])[CH2:4][O:2]1 (rearrangement): broken C3–H5; formed C1–H5, O2–C4; Ea = 100.5 ± 0.8 kcal/mol, ΔE 14.8 ± 0.8 kcal/mol

* * *

C[CH:1]([F:2])[CH2:3]C(=O)O → C/[CH:1]=[CH:3]/C(=O)O.[FH:2] (loss of hydrogen fluoride): broken C1–F2, C3–H4; formed F2–H4; Ea = 57.0 ± 0.5 kcal/mol, ΔE 12.9 ± 0.5 kcal/mol

O=C(O)C[CH:2]([CH3:1])[F:3] → O=C(O)C[CH:2]=[CH2:1].[FH:3] (loss of hydrogen fluoride): broken C1–H4, C2–F3; formed F3–H4; Ea = 61.8 ± 0.5 kcal/mol, ΔE 17.4 ± 0.5 kcal/mol

OC([CH2:3][CH:2](F)[CH3:1])=[O:4] → F[CH:2]=[CH2:1].OC(=[CH2:3])[OH:4] (fragmentation): broken C1–H5, C2–C3; formed O4–H5; Ea = 74.0 ± 0.5 kcal/mol, ΔE 54.0 ± 0.5 kcal/mol

CC(F)[CH2:1]C(O)=[O:2] → CC(F)[CH:1]=C(O)[OH:2] ([1,3] hydrogen shift): broken C1–H3; formed O2–H3; Ea = 74.1 ± 0.5 kcal/mol, ΔE 23.9 ± 0.5 kcal/mol

CC(F)[CH2:1][C:2](=O)[OH:3] → CC(F)[CH3:1].O=[C:2]=[O:3] (loss of carbon dioxide): broken C1–C2, O3–H4; formed C1–H4; Ea = 76.5 ± 0.5 kcal/mol, ΔE -6.0 ± 0.5 kcal/mol

CC(F)[CH2:1][C:2](=O)[OH:3] → CC(F)[CH:1]=[C:2]=O.[OH2:3] (loss of water): broken C1–H4, C2–O3; formed O3–H4; Ea = 79.1 ± 0.5 kcal/mol, ΔE 37.6 ± 0.5 kcal/mol

* * *

CC1=[CH:1][CH:2]1[SH:3] → CC(=[CH2:1])[CH:2]=[S:3] (rearrangement): broken C1–C2, S3–H4; formed C1–H4; Ea = 42.6 ± 0.4 kcal/mol, ΔE -34.5 ± 0.3 kcal/mol

C[C:1]1=C[CH:2]1[SH:3] → C[C:1]1([SH:3])C=[CH:2]1 ([1,3] shift of a group): broken C2–S3; formed C1–S3; Ea = 42.9 ± 0.3 kcal/mol, ΔE 3.6 ± 0.4 kcal/mol

C1=C([CH3:1])[CH:2]1[SH:3] → C1=[CH:2]C1=[CH2:1].[SH2:3] (loss of hydrogen sulfide): broken C1–H4, C2–S3; formed S3–H4; Ea = 52.7 ± 0.4 kcal/mol, ΔE 29.5 ± 0.3 kcal/mol

C[C:1]1=C[CH:2]1[SH:3] → C/[CH:1]=C\[CH:2]=[S:3] (rearrangement): broken C1–C2, S3–H4; formed C1–H4; Ea = 56.6 ± 0.3 kcal/mol, ΔE -32.6 ± 0.3 kcal/mol

* * *

CCC(C)C(=O)[CH2:1][N:2](C)[OH:3] → CCC(C)C(=O)/[CH:1]=[N:2]\C.[OH2:3] (loss of water): broken C1–H4, N2–O3; formed O3–H4; Ea = 59.4 ± 0.7 kcal/mol, ΔE -17.5 ± 0.7 kcal/mol

CCC(C)C(=[O:1])[CH2:2][N:3](O)[CH3:4] → CCC(C)C([OH:1])=[CH2:2].O[N:3]=[CH2:4] (fragmentation): broken C2–N3, C4–H5; formed O1–H5; Ea = 62.4 ± 0.7 kcal/mol, ΔE 19.4 ± 0.7 kcal/mol

CCC(C)C(=O)[CH2:1][N:2](C)[OH:3] → CCC(C)C(=O)[CH3:1].C[N:2]=[O:3] (fragmentation): broken C1–N2, O3–H4; formed C1–H4; Ea = 106.5 ± 0.7 kcal/mol, ΔE 21.2 ± 0.7 kcal/mol